Easiest reactions found, calculated (electronic energies, gas phase; products apart; from a machine-learned potential)

{
  "reactant": "COC(F)(SCCS)C(C)=O",
  "reactions_ev": [
    {
      "product": "CO/C(F)=C(\\C)O.S=CCS",
      "barrier": 2.09,
      "reaction_energy": 1.68,
      "error": 0.03
    },
    {
      "product": "C=C(O)C(F)(OC)SCCS",
      "barrier": 3.11,
      "reaction_energy": 0.59,
      "error": 0.03,
      "type": "[1,3] hydrogen shift"
    },
    {
      "product": "CC(=O)C(F)=S.COCCS",
      "barrier": 3.12,
      "reaction_energy": 1.11,
      "error": 0.03
    },
    {
      "product": "C=S.COC(F)(SC)C(C)=O",
      "barrier": 3.67,
      "reaction_energy": 1.17,
      "error": 0.09
    }
  ]
}